Calculated relative energies of isomers, kcal/mol (electronic energies, gas phase; best shapes found; ±0.7 kcal/mol)

O=CC#CC1(S)CSC=N1  0.0
CS/C=N\C(=S)C#CC=O  12.8
O=CC#CC1(CS)N=CS1  17.8
O=C=C=C1N2CSCC12S  18.2
O=CC#CC12CSCN1S2  19.0
O=CC#CC1([S-])CSC=[NH+]1  20.5
S[C@]12CS[C@@H]3OC=C=C1N32  54.5

CCC(=O)N(C)C(C)C  0.0
CCC(=O)CNC(C)C  12.4
CC/C(CO)=N\C(C)C  15.6
C/C=C(/O)CNC(C)C  21.5
CCC1(O)CN1C(C)C  31.6

O=C(F)CC(/C=C/F)=[NH+]\[O-]  0.0
O=C(F)CC1(NO)C=C1F  39.6
O=C(F)C/C(=C/[C]F)NO  44.1
O=C(F)C/C(=C\[C]F)NO  46.5
C=C(F)OC1C(F)=C1NO  71.9

CC[C@]1(C)SSC[C@@H]1CC[SiH3]  0.0
CC[C@](C)(SS)[C@@]1(C)CC[SiH2]1  8.8
C=C(CC[SiH3])C(C)(CC)SS  11.9
CCC1(C)S(=S)C1(C)CC[SiH3]  17.7